Isomers, calculated energies in kcal/mol (gas phase, electronic energies; best shapes found)

C[C@]12C[C@H]1O[C@@H](F)C2=O < CC1=CCO[C@]12O[C@H]2F < C[C@@]12[C@H]3CO[C@@H]1[C@]2(F)O3 < C[C@H]1C2=[O+][CH-][C@H]1O[C@H]2F < CC1=C2OC[C@H]1O[C@H]2F
0.0, 11.1 ± 2.1, 35.6 ± 2.1, 72.5 ± 2.1, 76.0 ± 2.1

---

CCSSC=N < CCSC(=N)S < CCSNC=S < CCS(=S)C=N < CCS/C=[NH+]/[S-] < CCSC1NS1
0.0, 1.9 ± 0.4, 7.0 ± 0.4, 17.1 ± 0.4, 24.1 ± 0.4, 27.2 ± 0.4

---

C=NCC(C)(N)OO < CN1CC(C)(N)OO1 < CC(=N)CN(C)OO
0.0, 14.8 ± 0.6, 29.8 ± 0.6

---

[O-]N1[S+]=NSCC1F < FC1CON=[S+]N1[S-] < FC1CON1SN=S < [O-]CC(F)/N=[S+]\N=S < [O-]CC(F)/N=[S+]/N=S
0.0, 13.6 ± 2.1, 15.5 ± 2.1, 32.8 ± 2.1, 34.3 ± 2.1

---

CNB(C)/C=C(/C)NC(C)=O < CNB(/C=C(/C)N)CC(C)=O < CNB1CC(=O)C[C@H]1[C@H](C)N < CNB(/C=C(/C)N)/C=C(/C)O < CNB1C[C@H](C)O[C@H]1C(C)=N < C=C(O)CB(/C=C(/C)N)NC < C=C(N)/C=[B-](/CC(C)=O)[NH2+]C
0.0, 4.3 ± 0.8, 6.8 ± 0.8, 11.6 ± 0.8, 18.1 ± 0.8, 20.1 ± 0.8, 41.6 ± 0.8

---

ClC1=COPC1 < ClC12COP1C2 < O=CC1(Cl)CP1 < ClCC1=[PH]2OC12 < ClC1C=[O+][P-]C1
0.0, 14.4 ± 0.4, 14.5 ± 0.4, 19.4 ± 0.4, 26.6 ± 2.0